[2+1] cycloaddition, calculated (electronic energies, gas phase; relative to separate molecules; machine-learned potential)

barrier in kcal/mol
C=CC(=C)OC.N#CCC=[N+]=[N-] | C=CC1(OC)CN1/N=C\CC#N | 29.9 ± 2.2
C#N.COC=[N+]=[N-] | CO/C=N\N1C=N1 | 31.2 ± 0.6
C=CC(=C)OC.[N-]=[N+]=CCCl | C=CC1(OC)CN1/N=C/CCl | 30.9 ± 2.2
C=C(C)C=[N+]=[N-].C=[N+]=[N-] | C=NN1CC1(C)C=[N+]=[N-] | 24.9 ± 0.7
CCC=[N+]=[N-].c1cc[nH]c1 | CC/C=N/N1[C@@H]2C=CN[C@@H]21 | 38.3 ± 0.8
C=CC=C.[N-]=[N+]=CS | C=CC1CN1/N=C/S | 28.9 ± 0.6
C=COC.[N-]=[N+]=CCF | COC1CN1/N=C/CF | 28.4 ± 0.6
C=CC(=C)OC.C=[N+]=[N-] | C=CC1(OC)CN1N=C | 31.0 ± 0.6
C#COCN.CC1=N[C]CO1 | CC1=NC2(C=C2OCN)CO1 | 2.2 ± 0.8
C=CC(=C)OC.CC(C)C=[N+]=[N-] | C=C(OC)C1CN1/N=C/C(C)C | 27.1 ± 0.8
C=CC(=C)OC.C=[N+]=[N-] | C=NN1CC1C(=C)OC | 33.2 ± 0.6
C=[N+]=[N-].Oc1ccccc1 | C=NN1[C@@H]2C=CC=C[C@@]21O | 46.3 ± 0.9